Calculated reactions, lowest barriers found (gas phase, no zero-point energy; reactants and products apart; closed-shell steps only; from a machine-learned potential)

C=C=C(C)C(=O)ONC
* C=C=C(C)C(=O)O.C=N, reaction energy -0.87 ± 0.03 eV   barrier 1.88 ± 0.03 eV
* C#C/C(C)=C(\O)ONC, reaction energy 1.02 ± 0.03 eV   barrier 2.37 ± 0.03 eV
C=C=CC(=N)Cl.CC[C@H]1N[C@@H]1C
* C=C(/C=C(\[NH-])Cl)[NH+]1C(C)C1CC, reaction energy 0.27 ± 0.04 eV   barrier 1.16 ± 0.04 eV
* C[C@H]1N[C@@H]1[C@H](C)C/C=C\C(=N)Cl, reaction energy -1.43 ± 0.04 eV   barrier 1.92 ± 0.09 eV
OCCCC([S-])Cl
* OCCC[C-](S)Cl, reaction energy 1.64 ± 0.02 eV   barrier 1.77 ± 0.02 eV
CCC(=C=C=O)OC(C)C
* C=CC.CCC(=O)C=C=O, reaction energy 0.06 ± 0.02 eV   barrier 1.86 ± 0.02 eV
* CCC(=O)C(=C=O)C(C)C, reaction energy -1.07 ± 0.02 eV   barrier 2.19 ± 0.02 eV
* CC(C)=O.CCC#CC=O, reaction energy 0.80 ± 0.02 eV   barrier 2.38 ± 0.02 eV
* CC(C)O[C@H]1C(=C=O)[C@H]1C, reaction energy 0.81 ± 0.02 eV   barrier 3.45 ± 0.09 eV
* CCC1=C(C=O)CC(C)O1, reaction energy -1.14 ± 0.02 eV   barrier 4.04 ± 0.02 eV
C=C(C)C1=C([SiH2]C)CCS1
* C[SiH2]C12CCSC1=C(C)C2, reaction energy 0.73 ± 0.03 eV   barrier 1.99 ± 0.03 eV
* CC1=C2SCC[C@H]2[Si@@H](C)C1, reaction energy -0.97 ± 0.03 eV   barrier 2.54 ± 0.03 eV
* CC1=C2SCC[C@H]2[Si@H](C)C1, reaction energy -0.96 ± 0.03 eV   barrier 2.62 ± 0.03 eV
* C=C(C)C(=S)/C(=C\C)[SiH2]C, reaction energy 0.60 ± 0.03 eV   barrier 3.18 ± 0.03 eV
* CC1=C2SCCC2[SiH2]CC1, reaction energy -0.57 ± 0.03 eV   barrier 3.39 ± 0.09 eV
* C[SiH2]C1=CCSC1=C(C)C, reaction energy -0.10 ± 0.03 eV   barrier 3.56 ± 0.03 eV
* C[SiH2]C(=C=C(C)C)CC=S, reaction energy 1.30 ± 0.03 eV   barrier 3.64 ± 0.03 eV
C/C(F)=C(/Br)N(C)C
* C=C=C(Br)N(C)C.F, reaction energy 1.30 ± 0.02 eV   barrier 3.46 ± 0.02 eV
* CBr.CN=C=C(C)F, reaction energy 1.28 ± 0.02 eV   barrier 3.81 ± 0.03 eV
* C/C(=C(\F)Br)N(C)C, reaction energy 0.38 ± 0.02 eV   barrier 4.49 ± 0.03 eV
CC1=C(N)OO1.N=C[C@H]1C[C@H]1N
* C[C@]1([C@H](N)[C@H]2C[C@H]2N)OOC1=N, reaction energy -1.52 ± 0.04 eV   barrier 0.70 ± 0.04 eV
COC1CC2=C1CCC2
* C=C1CCC/C1=C\OC, reaction energy -0.88 ± 0.02 eV   barrier 1.12 ± 0.02 eV
* C1=C2CC=C2CC1.CO, reaction energy 0.93 ± 0.02 eV   barrier 3.25 ± 0.02 eV